Addition, calculated barrier (gas phase, no zero-point energy; relative to separate molecules; closed-shell steps only)

(barrier; kcal/mol)
BC.N#C/C=C/[SiH3]>>CB/N=C\C=C\[SiH3]  5.8 ± 0.5
C=CN(C)C.N#C/C=C/C=O>>CC(/C(C#N)=C\C=O)N(C)C  36.2 ± 0.8
CS(=O)/C=C/C#N.[N-]=[N+]=N>>CS(=O)C(CC#N)N=[N+]=[N-]  31.2 ± 0.7
F.N#C/C=C/C1CO1>>F/N=C/C=C/C1CO1  90.0 ± 0.6
CN(C)/C=C/C#N.NN>>CN(C)C(C=C=N)NN  53.2 ± 0.8
CC#C/C=C\C#N.Cl>>CC#CC(Cl)CC#N  43.0 ± 0.6
N#C/C=C/S.NO>>N=C=CC(S)NO  44.3 ± 0.6
C=P.N#C/C=C\C1CO1>>CPC(C#N)/C=C1/CO1  27.7 ± 0.6
Cl.N#C/C=C/c1ccc(C(F)(F)F)cc1>>N#C/C=C/C1=CC=C(C(F)(F)F)CC1Cl  51.5 ± 1.1
C/C=C/NBO.CCC1=C(Cl)NO1>>C=C[C@H](NBO)[C@]1(CC)ON[C@H]1Cl  37.3 ± 0.9